Partners for ClCC1=CC1: lowest calculated barriers found (gas phase, no zero-point energy; relative to separate molecules; machine-learned potential)

| partner | products | barrier (kcal/mol) | reaction energy (kcal/mol) |
|---|---|---|---|
| ozone | ClC[C@@]12C[C@@H]1OOO2 | -0.4 ± 1.9 | -76.2 ± 2.1 |
| hydroxyborane | OB[C@@H]1C[C@H]1CCl | 4.7 ± 0.5 | -63.8 ± 0.5 |
| nitrone | CN1C[C@@]2(CCl)C[C@H]2O1 | 5.2 ± 0.6 | -55.5 ± 0.7 |
| formonitrile oxide | ClC[C@@]12C[C@@H]1C=NO2 | 7.9 ± 0.6 | -71.7 ± 0.6 |
| 1,3-butadiene | ClC[C@@]12CC=CC[C@@H]1C2 | 14.5 ± 0.6 | -72.0 ± 0.6 |
| 2-methoxybutadiene | COC1=CC[C@@H]2C[C@]2(CCl)C1 | 17.6 ± 0.8 | -72.3 ± 0.8 |
| methyl vinyl ether | COCCC1C/C1=C\Cl | 30.2 ± 0.6 | -36.0 ± 0.6 |
| hydrogen chloride | ClCC1(Cl)CC1 | 33.0 ± 0.4 | -43.1 ± 0.4 |